Computed reactions, easiest found (gas phase, electronic energies; products apart; ±3 kJ/mol)

**C=C=C(C#N)C(N)CCl**
  CC#CC#N.N=CCCl   barrier 202 kJ/mol, ΔE = 78 kJ/mol
  C#C/C(C#N)=C\CCl.N   barrier 215 kJ/mol, ΔE = 75 kJ/mol
  C=C=C=C=N.N=CCCl   barrier 237 kJ/mol, ΔE = 216 kJ/mol
  CC#CC#N.N/C=C/Cl   barrier 245 kJ/mol, ΔE = 88 kJ/mol
  C=C=C(C#N)C(=C)N.Cl   barrier 268 kJ/mol, ΔE = 45 kJ/mol
  C#CC(=C=N)C(N)CCl   barrier 349 kJ/mol, ΔE = 105 kJ/mol
  C=C=C(C#N)C=N.CCl   barrier 441 kJ/mol, ΔE = 81 kJ/mol

**C=CC(N)(O)OC1=COC1**
  C=CC(N)=O.O=C1COC1   barrier 74 kJ/mol, ΔE = -95 kJ/mol
  C=CC(N)(O)OC(=C)C=O   barrier 124 kJ/mol, ΔE = -119 kJ/mol
  C=CC(=O)OC1=COC1.N   barrier 153 kJ/mol, ΔE = -18 kJ/mol